Isomers, calculated energies in kcal/mol (electronic energies, gas phase; best shapes found; machine-learned potential, ±0.6 kcal/mol)

isomer,energy
CC(=O)CC[Si](C)(C)Cl,0.0
CC1(Cl)CC[Si](C)(C)O1,0.7
C[C@]1(O)CC[Si@](C)(Cl)C1,2.1
C=C(O)CC[Si](C)(C)Cl,12.2

isomer,energy
C#C/C(=C\C)C(C)Cl,0.0
C=C=C(C=C)C(C)Cl,1.2
C#C[C@]1(CC)C[C@H]1Cl,12.4

isomer,energy
N#C[Si](N)(O)Cl,0.0
N[SiH](Cl)N=C=O,9.7
N#CO[SiH](N)Cl,30.8

isomer,energy
C=C1C=C(CC)C(Cl)O1,0.0
C=C=CC(CC)C(=O)Cl,14.4
C=C1CC1(CC)C(=O)Cl,17.6
C=C=C/C(CC)=C(\O)Cl,28.1
C#CCO/C(Cl)=C\CC,46.6

isomer,energy
C[Si](C)(C)N1CC(=O)C=N1,0.0
C[Si](C)(C)C1NN=CC1=O,13.1
C[Si](C)(C)CC(=O)C=[N+]=[N-],19.9
C[Si](C)(C)C/N=N\C=C=O,51.3

isomer,energy
C=C(N)/N=C/OC,0.0
C=C(N)/N=C\OC,6.8
COC/N=C1/CN1,38.7

isomer,energy
C[C@H]1S[C@H]1C(C)(C)N,0.0
C/C(S)=C\C(C)(C)N,4.5
C=CC(S)C(C)(C)N,5.8
C/C=C(/S)C(C)(C)N,7.5

isomer,energy
C=C1SCCC1(O)CC,0.0
C=C1S[C@H](C)[C@@]1(O)CC,12.3
C=CC(O)(CC)C(C)=S,15.6

isomer,energy
CCC1=CN(O)CCC1(C)S,0.0
CC[C@H]1[C@@H]2ON2CC[C@]1(C)S,9.5
CC/C(=C/N=O)C(C)(S)CC,21.1

isomer,energy
C[C@H]1O/C(=C/O)N(C)[C@]1(C)Cl,0.0
CN[C@@]1(Cl)C[C@@H]([C]O)O[C@@H]1C,39.1
CN[C@](C)(Cl)[C@@H](C)OC#CO,51.0